Isomers by computed energy, kcal/mol (gas phase, no zero-point energy; best shapes found)

isomer,energy
C[C@@]1(Br)[C@@H](O)CC[C@@]1(S)Cl,0.0
C[C@@H](Br)[C@@H](O)CCC(=S)Cl,10.1 ± 0.7
CC[C@H](O)[C@@](C)(Br)C(=S)Cl,12.4 ± 0.7
CC1(Br)[C-]([SH+]Cl)CCC1O,27.7 ± 0.7

---

isomer,energy
B/C=C(/C)F,0.0
B/C(F)=C/C,1.6 ± 0.3
B=CC(C)F,21.6 ± 0.4
CC1(F)BC1,22.9 ± 0.3

---

isomer,energy
NC1(O)CNC(=S)C1,0.0
CC(N)(O)CN=C=S,7.9 ± 0.6
C=C(S)NCC(N)=O,10.0 ± 0.6
C=NC(S)CC(N)=O,10.3 ± 0.6
NC1(O)CN=C(S)C1,10.8 ± 0.6

---

isomer,energy
CC/N=C/C#CC(F)=S,0.0
C[C@@H]1N[C@H]1C#CC(F)=S,7.4 ± 0.6
C[C@H]1[C@H]2/C(=C\C(F)=S)N21,9.8 ± 0.6
C/C=[NH+]\C=C=C=C(F)[S-],12.7 ± 0.6
C[C@]12N[C@H]1/C2=C\C(F)=S,17.9 ± 0.6
C[C@H]1[C@H]2C(=C=C(F)S)N21,41.7 ± 0.6
C[C@]12N[C@H]1C2=C=C(F)S,49.2 ± 0.6
CC1C2[C-]=C(C(F)=S)[NH+]12,63.3 ± 0.6

---

isomer,energy
N#CPCl,0.0
ClP1C=N1,14.0 ± 0.3
N=C=PCl,16.2 ± 0.3
ClC1=NP1,38.7 ± 0.3
ClP1#CN1,41.2 ± 0.3
P=C=NCl,57.7 ± 0.3

---

isomer,energy
C[C@@H]1ON=C[C@@]12NS2,0.0
C=CC(=N)SON=C,11.5 ± 0.6
C=CC(=C)NSN=O,12.6 ± 0.6
C=C/C(=C/N=O)NS,17.7 ± 0.6
C=C/C(CN=O)=[NH+]/[S-],20.8 ± 0.6
C=CC1(CN=O)NS1,29.3 ± 0.6
C=NOC/C=C1/NS1,32.2 ± 0.6